Computed barriers and reaction energies (electronic energies, gas phase; products apart; ±0.017 eV)

O=C(O)C1[CH:1]=CC=CC=[CH:2]1 → O=C(O)[C@@H]1[C@@H:1]2C=CC=C[C@H:2]12 (ring closure (ring of 3)): formed C1-C2; barrier 0.60 eV; ΔE 0.32 eV

O=[C:2]([CH:1]1C=CC=CC=C1)[OH:3] → C1=CC=C[CH2:1]C=C1.O=[C:2]=[O:3] (loss of carbon dioxide): broken C1-C2, O3-H4; formed C1-H4; barrier 3.23 eV; ΔE -0.23 eV

O=[C:2]([CH:1]1C=CC=CC=C1)[OH:3] → O=[C:2]=[C:1]1C=CC=CC=C1.[OH2:3] (loss of water): broken C1-H4, C2-O3; formed O3-H4; barrier 3.50 eV; ΔE 1.57 eV

O[C:3]([CH:2]1C=CC=C[CH:1]=C1)=[O:4] → O[C@@H:3]1[C:2]2=C[C@H:1](C=CC=C2)[O:4]1 (rearrangement): broken C2-H5; formed C1-O4, C3-H5; barrier 5.06 eV; ΔE 2.49 eV